Calculated relative energies of isomers, kcal/mol (electronic energies, gas phase; best shapes found; ±0.6 kcal/mol)

CC1=CCNC(F)N1 < C=C/C(C)=N\C(N)F < CC(/C=C\N)=N/CF < CC(=C/CN)/N=C/F < CC1=N[C@@H](F)[C@H]1CN
0.0, 10.6, 15.0, 16.6, 20.9

---

C/C(C=C=S)=C/N < CC(=C=S)/C=C/N < C=C1C(S)=CC1N < C[C@@]12C(=S)[C@H]1[C@H]2N
0.0, 0.4, 11.9, 22.2